Easiest reactions found, calculated (gas phase, electronic energies; relative to separate molecules)

From C=CCC1CN1.P

| product | barrier (eV) | reaction energy (eV) | kind |
|---|---|---|---|
| C[C@@H](P)C[C@@H]1CN1 | 2.00 ± 0.02 | -1.09 ± 0.02 | addition |
| PCCCC1CN1 | 2.11 ± 0.02 | -1.06 ± 0.02 | addition |
| C=CCC(C)NP | 2.85 ± 0.09 | -1.71 ± 0.02 |  |